[R]C=N with ethanol: calculated barriers against R (electronic energies, gas phase; relative to separate molecules; closed-shell steps only; lowest routes found; machine-learned potential, ±0.02 eV)

R = trifluoromethyl: CCO.N=CC(F)(F)F → CCNC(O)C(F)(F)F

| R | barrier (eV) | reaction energy (eV) |
|---|---|---|
| trifluoromethyl | 3.08 | -0.98 |
| cyano | 3.13 | -0.85 |
| H | 3.20 | -0.88 |
| difluoromethyl | 3.23 | -0.95 |
| dimethylphosphino | 3.25 | -0.79 |